Isomers by computed energy, kcal/mol (gas phase, electronic energies; best shapes found; from a machine-learned potential, ±0.6 kcal/mol)

[C-]#[N+]P/C=C(/C)C(F)Cl  0.0
C/C(=C/C=[N+]=[P-])C(F)Cl  2.7
C/C(=C/Cl)C1N=C1PF  5.1
C/C(=C/C1=[PH]=N1)C(F)Cl  6.2
C=C(/C=C1\NP1)C(F)Cl  14.6

C=C/C(O)=C(/F)C=C  0.0
C=C=C(F)C(=O)CC  10.0
C=C1C(F)=C(O)C1C  10.5
C#C/C(F)=C(/O)CC  16.4
C=C=C(F)/C(O)=C/C  18.2

COCCC(C)CC=O  0.0
CC(C)CCOCC=O  2.0
COCCC(C)/C=C/O  10.0

C[C@H]1C=CC=N[Si@@H]1O  0.0
C[C@H]1C=CC=[NH+][Si@@H]1[O-]  20.2
C[C@H]1C=C=CN[Si@@H]1O  31.0
C#CCN[SiH](O)C=C  37.4
CC1CC2=C[NH+]2[SiH]1[O-]  78.1